Calculated reactions (gas phase, electronic energies; relative to separate molecules; machine-learned potential, ±0.8 kcal/mol)

C=NC1=C(Br)C1.CNOOO

| product | barrier (kcal/mol) | kind |
|---|---|---|
| C=N[C@]1(OOONC)C[C@@H]1Br | 37.4 | addition |